Isomers by computed energy, kJ/mol (electronic energies, gas phase; best shapes found; machine-learned potential, ±3 kJ/mol)

| isomer | energy |
|---|---|
| C=C=C(F)C=C=C(C)N | 0 |
| C#CC(C)(N)CC#CF | 86 |
| C#CC1(C)C/C(=[C-]/F)[NH2+]1 | 255 |